Computed reactions, easiest found (electronic energies, gas phase; reactants and products apart; closed-shell steps only; machine-learned potential)

reactant: CC1(C)CC=NC1[SiH3]
product: CC1(C)CCN2[SiH2]C21
barrier: 56.6 ± 0.6 kcal/mol
reaction energy: +8.5 ± 0.6 kcal/mol

reactant: CC1(C)CC=NC1[SiH3]
product: CC1(C)CC=[NH+]C1[SiH2-]
barrier: 57.5 ± 0.6 kcal/mol
reaction energy: +43.4 ± 0.6 kcal/mol

reactant: CC1(C)CC=NC1[SiH3]
product: CC1(C)CC=[NH+][C-]1[SiH3]
barrier: 68.4 ± 0.6 kcal/mol
reaction energy: +28.2 ± 0.6 kcal/mol

reactant: CC1(C)CC=NC1[SiH3]
product: CC1(C)C[C]NC1[SiH3]
barrier: 78.4 ± 0.6 kcal/mol
reaction energy: +34.5 ± 0.6 kcal/mol

reactant: CC1(C)CC=NC1[SiH3]
product: CC1(C)CC=N[SiH2]C1
barrier: 85.3 ± 2.1 kcal/mol
reaction energy: -22.8 ± 0.6 kcal/mol

reactant: CC1(C)CC=NC1[SiH3]
product: C=C(C)CC/N=C/[SiH3]
barrier: 90.1 ± 0.6 kcal/mol
reaction energy: +23.1 ± 0.6 kcal/mol

reactant: CC1(C)CC=NC1[SiH3]
product: CC(C)/C=C\N=C\[SiH3]
barrier: 96.3 ± 0.6 kcal/mol
reaction energy: +19.6 ± 0.6 kcal/mol

reactant: CC1(C)CC=NC1[SiH3]
product: CC(C)/C=C\N=C/[SiH3]
barrier: 105.4 ± 0.6 kcal/mol
reaction energy: +23.8 ± 0.6 kcal/mol

reactant: C[Si@H]1CS[C@@H](O)O1
product: C[SiH](O)CSC=O
barrier: 34.7 ± 0.5 kcal/mol
reaction energy: -3.4 ± 0.5 kcal/mol

reactant: C[Si@H]1CS[C@@H](O)O1
product: C[SiH](CS)OC=O
barrier: 39.3 ± 0.5 kcal/mol
reaction energy: -5.4 ± 0.5 kcal/mol

reactant: C[Si@H]1CS[C@@H](O)O1
product: C[SiH2]CSC(=O)O
barrier: 69.6 ± 0.5 kcal/mol
reaction energy: +19.7 ± 0.5 kcal/mol

reactant: C[Si@H]1CS[C@@H](O)O1
product: C[Si]1(C)OC(O)S1
barrier: 77.4 ± 0.5 kcal/mol
reaction energy: -18.1 ± 0.5 kcal/mol

reactant: C[Si@H]1CS[C@@H](O)O1
product: C[SiH]1CSC(=O)O1.[H][H]
barrier: 83.0 ± 0.5 kcal/mol
reaction energy: +7.8 ± 0.5 kcal/mol

reactant: CC(C=O)NN.C[SiH2]N(C)C
product: C[SiH2]O[C@H]([C@H](C)NN)N(C)C
barrier: 14.3 ± 0.8 kcal/mol
reaction energy: -25.9 ± 0.8 kcal/mol

reactant: CC(C=O)NN.C[SiH2]N(C)C
product: C[C@H](NN)[C@@H](O)C[SiH2]N(C)C
barrier: 75.7 ± 0.8 kcal/mol
reaction energy: -12.1 ± 0.8 kcal/mol

reactant: Cl[C@H]1C[C@@]2(CN1)CN2
product: C1=NCC2(C1)CN2.Cl
barrier: 20.9 ± 0.6 kcal/mol
reaction energy: +14.6 ± 0.6 kcal/mol

reactant: Cl[C@H]1C[C@@]2(CN1)CN2
product: C1=CC2(CN1)CN2.Cl
barrier: 28.8 ± 0.6 kcal/mol
reaction energy: +20.3 ± 0.6 kcal/mol

reactant: Cl[C@H]1C[C@@]2(CN1)CN2
product: N=C1CCC(Cl)NC1
barrier: 73.7 ± 2.1 kcal/mol
reaction energy: -17.7 ± 0.6 kcal/mol

reactant: Cl[C@H]1C[C@@]2(CN1)CN2
product: NC[C@]12C[C@H](Cl)N1C2
barrier: 84.5 ± 0.6 kcal/mol
reaction energy: +20.5 ± 0.6 kcal/mol

reactant: Cl[C@H]1C[C@@]2(CN1)CN2
product: CC(Cl)NCC1=NC1
barrier: 106.1 ± 0.6 kcal/mol
reaction energy: +20.5 ± 0.6 kcal/mol

reactant: CSN(C)C(C)CO
product: C=C(C)N(C)SC.O
barrier: 76.7 ± 0.6 kcal/mol
reaction energy: +7.2 ± 0.6 kcal/mol

reactant: CSN(C)C(C)CO
product: C/C=C/O.CNSC
barrier: 76.9 ± 0.6 kcal/mol
reaction energy: +18.8 ± 0.6 kcal/mol

reactant: CSN(C)C(C)CO
product: C=O.CCN(C)SC
barrier: 102.7 ± 0.6 kcal/mol
reaction energy: +21.7 ± 0.6 kcal/mol

reactant: CCC1(C)OCC(=O)O1
product: C/C=C(/C)OCC(=O)O
barrier: 55.5 ± 0.4 kcal/mol
reaction energy: +16.9 ± 0.4 kcal/mol

reactant: CCC1(C)OCC(=O)O1
product: C=C(CC)OC(=O)CO
barrier: 69.6 ± 0.4 kcal/mol
reaction energy: +18.1 ± 0.4 kcal/mol

reactant: CCC1(C)OCC(=O)O1
product: C/C=C(/C)OC(=O)CO
barrier: 71.7 ± 0.4 kcal/mol
reaction energy: +15.4 ± 0.4 kcal/mol

reactant: CCC1(C)OCC(=O)O1
product: CCC(=O)COC(C)=O
barrier: 86.5 ± 0.5 kcal/mol
reaction energy: +1.1 ± 0.4 kcal/mol